Calculated relative energies of isomers, kcal/mol (gas phase, no zero-point energy; best shapes found; from a machine-learned potential, ±0.4 kcal/mol)

C=CC(Br)[SiH2]O < C=CC(O)[SiH2]Br < C=CC(O)([SiH3])Br
0.0, 11.2, 41.7

C=C1CCC(F)N=C1C < C=C1N2[C@H](F)CC[C@@]12C < C=C=C(C)N1CCC1F
0.0, 27.5, 46.6

CC1(C)CC=C(CO)O1 < CC(C)=CCC(=O)CO < C=C(C)CCC(=O)CO < CC(C)/C=C\C(=O)CO < CC1(C)CC1C(=O)CO < C=C(C)C/C=C(\O)CO
0.0, 1.0, 1.9, 2.0, 3.9, 12.9

C[C@@H]1C[C@](C)(C=O)CCO1 < CCC1(C)COCC(=O)C1 < C[C@]12CCO[C@H](COC1)C2 < CC1(C)CCOC(C=O)C1 < CC1(CCO)CC=COC1
0.0, 0.6, 3.3, 4.2, 12.0